Computed reactant, transition state and product (electronic energies, gas phase; ±3 kJ/mol)

C=CN1CCC(C)=C1N → C/C=[N+]1/CCC(C)=C1[NH-] ([1,5] hydrogen shift)

Start (Å)
C 2.566 1.030 -0.186
C 1.532 1.475 0.539
N 0.180 1.173 0.380
C -0.570 0.803 1.597
C -0.931 -0.676 1.406
C -0.886 -0.810 -0.098
C -1.516 -1.933 -0.846
C -0.224 0.239 -0.609
N -0.008 0.589 -1.937
H 2.459 0.294 -0.969
H 3.553 1.413 0.019
H 1.707 2.187 1.336
H -1.480 1.404 1.641
H 0.030 1.002 2.481
H -1.919 -0.894 1.812
H -0.219 -1.348 1.897
H -1.414 -1.808 -1.924
H -2.583 -2.005 -0.626
H -1.068 -2.892 -0.578
H 0.733 1.262 -2.053
H 0.116 -0.198 -2.554

Saddle point (Å), 155 kJ/mol above the start
C 2.322 1.575 -0.675
C 1.473 1.567 0.475
N 0.480 0.711 0.560
C -0.345 0.467 1.740
C -0.995 -0.884 1.427
C -0.915 -0.951 -0.073
C -1.732 -1.892 -0.885
C -0.084 0.007 -0.571
N 0.227 0.513 -1.767
H 2.880 0.650 -0.803
H 2.955 2.449 -0.756
H 1.545 2.286 1.287
H -1.101 1.249 1.822
H 0.277 0.469 2.632
H -2.025 -0.917 1.788
H -0.455 -1.703 1.915
H -1.422 -1.880 -1.929
H -2.796 -1.640 -0.853
H -1.633 -2.916 -0.517
H 1.405 1.246 -1.547
H 0.003 -0.100 -2.538

Product (Å), 99 kJ/mol from the start
C 2.399 1.788 -0.678
C 1.518 1.409 0.453
N 0.494 0.613 0.443
C -0.270 0.388 1.683
C -1.133 -0.831 1.391
C -1.065 -0.927 -0.096
C -1.908 -1.882 -0.860
C -0.098 -0.110 -0.668
N 0.366 0.131 -1.870
H 3.408 1.423 -0.473
H 2.459 2.877 -0.723
H 1.740 1.823 1.432
H -0.881 1.270 1.863
H 0.426 0.259 2.508
H -2.151 -0.686 1.762
H -0.739 -1.724 1.892
H -1.699 -1.827 -1.928
H -2.973 -1.678 -0.720
H -1.738 -2.914 -0.541
H 2.026 1.375 -1.608
H -0.116 -0.467 -2.531

Bond lengths, start to saddle to product (Å; atoms in order): N9–H20 1.01, 1.40, 2.09; C1–H20 2.63, 1.31, 1.08